Computed reactant, transition state and product (gas phase, electronic energies; machine-learned potential, ±2 kJ/mol)

COC[NH+](C)C.N → CN.C[NH+](C)CO

Start (Å)
C -0.588 -0.773 0.508
O -0.192 0.369 -0.140
C -1.102 1.461 0.081
N 0.431 -1.802 0.140
C 0.011 -3.162 0.571
C 1.780 -1.445 0.668
H -0.580 -0.685 1.600
H -1.562 -1.139 0.170
H -2.094 1.195 -0.285
H -0.712 2.310 -0.473
H -1.151 1.691 1.145
H -0.101 -3.157 1.650
H 0.779 -3.871 0.281
H -0.932 -3.410 0.095
H 2.499 -2.161 0.285
H 1.738 -1.497 1.752
H 2.019 -0.439 0.342
N -0.162 4.287 -1.631
H -0.793 4.425 -2.410
H 0.484 -1.775 -0.879
H 0.773 4.378 -2.010
H -0.292 5.086 -1.024

Saddle point (Å), 272 kJ/mol above the start
C -0.609 -0.390 0.425
O -0.597 0.568 -0.493
C -0.501 2.385 0.392
N 0.564 -1.391 0.116
C 0.081 -2.771 -0.132
C 1.651 -1.354 1.122
H -0.417 -0.043 1.457
H -1.506 -1.020 0.424
H -1.546 2.496 0.629
H 0.016 3.321 0.247
H 0.048 1.752 1.078
H -0.346 -3.156 0.788
H 0.913 -3.395 -0.442
H -0.676 -2.739 -0.909
H 2.474 -1.980 0.788
H 1.262 -1.729 2.063
H 1.985 -0.327 1.238
N -0.828 2.659 -1.653
H -1.510 1.957 -1.904
H 0.913 -1.001 -0.760
H 0.032 2.457 -2.146
H -1.151 3.588 -1.892

Product (Å), -48 kJ/mol from the start
C -0.930 -0.505 -0.615
O -0.504 0.547 -1.352
C -0.094 2.790 1.486
N 0.104 -1.625 -0.725
C -0.424 -2.913 -0.210
C 1.382 -1.242 -0.072
H -1.038 -0.307 0.455
H -1.850 -0.935 -1.013
H -1.128 2.544 1.713
H 0.130 3.766 1.910
H 0.548 2.054 1.963
H -0.656 -2.791 0.844
H 0.328 -3.684 -0.336
H -1.323 -3.172 -0.762
H 2.128 -2.003 -0.278
H 1.205 -1.174 0.997
H 1.695 -0.286 -0.472
N 0.103 2.738 0.026
H -0.251 1.341 -0.779
H 0.279 -1.710 -1.726
H 1.047 3.030 -0.198
H -0.499 3.422 -0.417

Changing bonds at start, saddle and product (Å; atoms numbered as listed): O2-C3 1.44, 2.02, 3.64; N18-H19 1.01, 1.01, 1.65; O2-H19 4.69, 2.18, 1.01; C3-N18 3.44, 2.09, 1.47